Isomers, calculated energies in kcal/mol (gas phase, no zero-point energy; best shapes found; from a machine-learned potential, ±0.5 kcal/mol)

| isomer | energy |
|---|---|
| N=C(N)/N=C\CO | 0 |
| NC(N)/N=C\C=O | 12 |
| NC1N=CCON1 | 39 |
| N/C=N/C=C\ON | 47 |
| N=CCONC=N | 52 |
| N=C/N=C\CON | 55 |
| C=CNC(N)N=O | 56 |

| isomer | energy |
|---|---|
| CCC(=S)C(C)=C=NN | 0 |
| C/C=C1\SC1(C)/C=N\N | 1 |
| C/C=C(\S)C(C)=C=NN | 6 |
| C=C/C(S)=C(/C)[C]NN | 32 |